Easiest reactions found, calculated (electronic energies, gas phase; reactants and products apart; closed-shell steps only; ±0.6 kcal/mol)

From C=CCP(C)Br.OC1CCN1O
* C[C@@H](CP(C)Br)O[C@H]1CCN1O, barrier 51 kcal/mol, reaction energy -17 kcal/mol  (addition)
* C[C@@H](CP(C)Br)O[C@@H]1CCN1O, barrier 57 kcal/mol, reaction energy -14 kcal/mol  (addition)
* CP(Br)CCCOC1CCN1O, barrier 58 kcal/mol, reaction energy -15 kcal/mol  (addition)

From N=CC(N)S
* N=CC([NH3+])[S-], barrier 32 kcal/mol, reaction energy 14 kcal/mol  ([1,3] hydrogen shift)
* N=CC=N.S, barrier 46 kcal/mol, reaction energy 16 kcal/mol  (loss of hydrogen sulfide)
* N[C@@H]1S[C@H]1N, barrier 54 kcal/mol, reaction energy -3 kcal/mol
* N[C@@H]1N[C@H]1S, barrier 73 kcal/mol, reaction energy 14 kcal/mol
* C=N.NC=S, barrier 76 kcal/mol, reaction energy 10 kcal/mol

From CS/C(=C/O)C(=O)CCS
* CS/C(C=O)=C(/O)CCS, barrier 5 kcal/mol, reaction energy 1 kcal/mol  ([1,5] hydrogen shift)
* CS[C@@H]1C(=O)CCS[C@@H]1O, barrier 63 kcal/mol, reaction energy -5 kcal/mol

From CNN=C=C=N
* C=N.N#CC=N, barrier 31 kcal/mol, reaction energy -33 kcal/mol
* CNC(=N)C#N, barrier 37 kcal/mol, reaction energy -66 kcal/mol  ([1,3] shift of a group)
* C/N=N/C=C=N, barrier 39 kcal/mol, reaction energy -16 kcal/mol  ([1,3] hydrogen shift)
* CN/N=C\C#N, barrier 73 kcal/mol, reaction energy -42 kcal/mol

From CC1(C)OC(N)=C1Cl
* CC(C)=C(Cl)C(N)=O, barrier 21 kcal/mol, reaction energy -35 kcal/mol  (ring opening)
* CC(C)(O)C(Cl)=C=N, barrier 73 kcal/mol, reaction energy 1 kcal/mol

From CC#CC(C)(N)C(C)(C)CBr
* CC#CC(C)(N)CC(C)(C)Br, barrier 57 kcal/mol, reaction energy 0 kcal/mol
* CC(C)=CBr.CC=C=C(C)N, barrier 61 kcal/mol, reaction energy 22 kcal/mol
* C#CC.CC(=N)C(C)(C)CBr, barrier 72 kcal/mol, reaction energy 18 kcal/mol
* CC#CC(C)=N.CC(C)CBr, barrier 103 kcal/mol, reaction energy 14 kcal/mol
* C.CC#CC(C)(N)/C(C)=C/Br, barrier 117 kcal/mol, reaction energy 21 kcal/mol  (loss of methane)

From C/C=C1/NC2=C1S2
* C/C=C1\C2=C([S-])[NH+]21, barrier 6 kcal/mol, reaction energy -15 kcal/mol  ([1,3] shift of a group)
* C=C[C-]1[NH+]=C2SC21, barrier 41 kcal/mol, reaction energy -23 kcal/mol  ([1,4] hydrogen shift)

From C[BH-](C)[O+]1CC1C(C)=O
* CBOC(CC)C(C)=O, barrier 55 kcal/mol, reaction energy -59 kcal/mol